Easiest reactions found, calculated (gas phase, no zero-point energy; products apart; machine-learned potential)

{"reactant": "CC#CO/C=C1/CCB1C", "reactions_kcal_mol": [{"product": "C#CCCB(C)OC#CC", "reaction_energy": -31.5, "barrier": 44.2, "error": 0.7}, {"product": "C=C/C(BC)=C/OC#CC", "reaction_energy": 1.1, "barrier": 51.9, "error": 0.7}, {"product": "C=B/C(=C\\OC#CC)CC", "reaction_energy": 16.8, "barrier": 57.9, "error": 0.7}, {"product": "CB1CC/C1=C\\C(C)=C=O", "reaction_energy": -42.1, "barrier": 60.8, "error": 0.8, "type": "[1,3] shift of a group"}]}


{"reactant": "C=C(C)C[C@@](C)(Cl)[C@H](O)F", "reactions_kcal_mol": [{"product": "C=C(C)CC(C)(Cl)C=O.F", "reaction_energy": 13.2, "barrier": 49.2, "error": 0.7, "type": "loss of hydrogen fluoride"}, {"product": "C[C@H]1CO[C@H](F)[C@](C)(Cl)C1", "reaction_energy": -7.7, "barrier": 72.9, "error": 0.7}, {"product": "C=C(C)CC(C)Cl.O=CF", "reaction_energy": 9.4, "barrier": 91.8, "error": 0.7}]}


{"reactant": "CC1(O)CC(=C=CCl)C1", "reactions_kcal_mol": [{"product": "C=C(/C=C/Cl)CC(C)=O", "reaction_energy": -32.6, "barrier": 43.2, "error": 0.6}, {"product": "CC1=CC(=C=CCl)C1.O", "reaction_energy": 15.7, "barrier": 69.1, "error": 0.6, "type": "loss of water"}, {"product": "CC(=O)CC(C)=C=CCl", "reaction_energy": -17.9, "barrier": 74.4, "error": 0.6}, {"product": "C=C1CC(=C=CCl)C1.O", "reaction_energy": 19.3, "barrier": 75.2, "error": 0.6, "type": "loss of water"}, {"product": "C.O=C1CC(=C=CCl)C1", "reaction_energy": 10.5, "barrier": 89.2, "error": 0.7, "type": "loss of methane"}]}


{"reactant": "NCN/C=N/C=C\\S", "reactions_kcal_mol": [{"product": "C=N.N=CN/C=C\\S", "reaction_energy": 22.6, "barrier": 37.8, "error": 0.6}, {"product": "NCNC/N=C\\C=S", "reaction_energy": 22.2, "barrier": 43.4, "error": 0.6, "type": "[1,5] hydrogen shift"}, {"product": "NC/N=C\\N/C=C\\S", "reaction_energy": 5.0, "barrier": 48.5, "error": 0.6}]}


{"reactant": "C=C(F)N(CC)CSC", "reactions_kcal_mol": [{"product": "C=C.CSC/N=C(/C)F", "reaction_energy": 9.5, "barrier": 53.0, "error": 0.7, "type": "loss of ethylene"}, {"product": "CCN1CSCC1(C)F", "reaction_energy": -23.6, "barrier": 60.0, "error": 0.7}, {"product": "CC/C(F)=[N+](/CC)C[S-]", "reaction_energy": 12.7, "barrier": 70.8, "error": 0.7, "type": "[1,5] shift of a group"}, {"product": "C=C.C=C(F)NCSC", "reaction_energy": 20.0, "barrier": 80.7, "error": 0.6, "type": "loss of ethylene"}, {"product": "C=C=NCSC.CCF", "reaction_energy": 24.3, "barrier": 91.1, "error": 2.1}]}


{"reactant": "CC(O)(O)C=C=CF", "reactions_kcal_mol": [{"product": "C#CCF.CC(=O)O", "reaction_energy": -1.9, "barrier": 41.4, "error": 0.6, "type": "loss of acetic acid"}, {"product": "CC(=O)C=C=CF.O", "reaction_energy": 5.7, "barrier": 46.2, "error": 0.6, "type": "loss of water"}, {"product": "C[C@@]1(O)O[C@@H]1/C=C/F", "reaction_energy": -5.7, "barrier": 52.7, "error": 0.6}, {"product": "CC(O)=C=C=CF.O", "reaction_energy": 23.8, "barrier": 68.8, "error": 0.6, "type": "loss of water"}, {"product": "C=C=CF.CC(=O)O", "reaction_energy": -1.4, "barrier": 70.9, "error": 0.6, "type": "loss of acetic acid"}, {"product": "C.O=C(O)C=C=CF", "reaction_energy": -2.7, "barrier": 82.4, "error": 0.6, "type": "loss of methane"}]}